Calculated reaction energies (gas phase, electronic energies; products apart; ±0.6 kcal/mol)

Reactions of CC(C=O)S/C=C/CN

| product | reaction energy (kcal/mol) | kind |
|---|---|---|
| C=CC=O.NCCC=S | 22.5 |  |
| C/C=C/O.NCC=C=S | 31.6 |  |
| CC=C=O.NCCC=S | 23.1 |  |
| CC1=COC(CCN)S1 | -4.6 |  |